Calculated reactions, lowest barriers found (electronic energies, gas phase; reactants and products apart; closed-shell steps only; machine-learned potential)

CC#Cc1ccc(NC(C)=O)cc1
  C.CC#Cc1ccc(N=C=O)cc1   ΔE 68 ± 4 kJ/mol; activation energy 351 ± 4 kJ/mol  (loss of methane)

C=C1C=CC/C1=N\S
  SN1CC2=C1CC=C2   ΔE 178 ± 2 kJ/mol; activation energy 251 ± 2 kJ/mol  (ring closure (ring of 4))
  CC1=CC=C/C1=N\S   ΔE 2 ± 2 kJ/mol; activation energy 346 ± 3 kJ/mol  ([1,5] hydrogen shift)

C=C(N)[SiH2]Br.OC1=C[C@@H]2O[C@H]12
  Br.C=C(N)[SiH2]OC1C=CC1=O   ΔE -179 ± 3 kJ/mol; activation energy 15 ± 3 kJ/mol
  O[C@@]12C[C-]([SiH2]Br)[NH2+][C@@H]1[C@@H]1O[C@@H]12   ΔE -12 ± 3 kJ/mol; activation energy 111 ± 4 kJ/mol  ([3+2] cycloaddition)

N#COCC1C=C1
  C=C/C=C\N=C=O   ΔE -260 ± 2 kJ/mol; activation energy 160 ± 2 kJ/mol
  C=C1C=C1.N=C=O   ΔE -17 ± 2 kJ/mol; activation energy 200 ± 2 kJ/mol  (loss of isocyanic acid)
  C=C1C=C1.N#CO   ΔE 87 ± 2 kJ/mol; activation energy 281 ± 2 kJ/mol

C=C(C)CC(=C)C(=O)CCC
  C=C1COC(CCC)C(=C)C1   ΔE 35 ± 2 kJ/mol; activation energy 280 ± 2 kJ/mol
  C=C1CC(C)CO/C1=C/CC   ΔE 15 ± 2 kJ/mol; activation energy 280 ± 2 kJ/mol
  C=C(C)[C@@H]1C[C@H]1C(=O)CCC   ΔE 16 ± 2 kJ/mol; activation energy 305 ± 9 kJ/mol
  CCCC1=C2CCC(C)(C2)O1   ΔE 162 ± 2 kJ/mol; activation energy 321 ± 2 kJ/mol
  C=C(C=C(C)C)C(=O)CCC   ΔE -7 ± 2 kJ/mol; activation energy 331 ± 2 kJ/mol  ([1,3] hydrogen shift)

CC1ON(C=O)S1
  CC([O-])/[S+]=N/C=O   ΔE 56 ± 9 kJ/mol; activation energy 119 ± 9 kJ/mol  (ring opening)
  C[C@@H]1O[C@H]2ON2S1   ΔE -39 ± 2 kJ/mol; activation energy 122 ± 9 kJ/mol
  CC1O[S+]1/N=C\[O-]   ΔE -88 ± 2 kJ/mol; activation energy 125 ± 9 kJ/mol  ([1,2] shift of a group)
  CC=O.O=CN=S   ΔE -41 ± 9 kJ/mol; activation energy 128 ± 2 kJ/mol  (retro-[2+2] cycloaddition)

C=C1OCC(=O)OC1S
  C[C@@]12OCC(=O)O[C@@H]1S2   ΔE -32 ± 3 kJ/mol; activation energy 169 ± 3 kJ/mol
  C=C(C=S)OCC(=O)O   ΔE 1 ± 3 kJ/mol; activation energy 184 ± 3 kJ/mol
  O=C1CO/C(=C\S)CO1   ΔE -13 ± 3 kJ/mol; activation energy 207 ± 3 kJ/mol  ([3,3] sigmatropic shift)
  C=COCC(=O)OC=S   ΔE 45 ± 3 kJ/mol; activation energy 340 ± 3 kJ/mol
  C=C(OC=C=O)C(O)S   ΔE 146 ± 3 kJ/mol; activation energy 349 ± 3 kJ/mol
  C=C1OCOC1S.[C-]#[O+]   ΔE 45 ± 3 kJ/mol; activation energy 365 ± 3 kJ/mol  (loss of carbon monoxide)

C/C(N)=N\CO.C=C=C(C)SC
  C=C(SC)C(=C)C(C)(N)NCO   ΔE -88 ± 4 kJ/mol; activation energy 156 ± 4 kJ/mol  (addition)